Easiest reactions found, calculated (electronic energies, gas phase; products apart; from a machine-learned potential, ±2 kJ/mol)

{
 "reactant": "CC(F)/C(Cl)=C\\S",
 "reactions_kj_mol": [
  {
   "product": "C/C=C(\\Cl)C=S.F",
   "barrier": 134,
   "reaction_energy": 31,
   "type": "loss of hydrogen fluoride"
  },
  {
   "product": "C/C=C(/Cl)C=S.F",
   "barrier": 159,
   "reaction_energy": 42,
   "type": "loss of hydrogen fluoride"
  },
  {
   "product": "C/C(F)=C(/Cl)C=S.[H][H]",
   "barrier": 239,
   "reaction_energy": 134,
   "type": "loss of hydrogen"
  },
  {
   "product": "C.F/C=C(\\Cl)C=S",
   "barrier": 283,
   "reaction_energy": 89,
   "type": "loss of methane"
  },
  {
   "product": "CC(F)C#CS.Cl",
   "barrier": 312,
   "reaction_energy": 134,
   "type": "loss of hydrogen chloride"
  },
  {
   "product": "CC(F)/C(S)=C\\Cl",
   "barrier": 321,
   "reaction_energy": -6
  },
  {
   "product": "CC(F)=C=CS.Cl",
   "barrier": 330,
   "reaction_energy": 127,
   "type": "loss of hydrogen chloride"
  }
 ]
}